Lowest calculated barriers found (electronic energies, gas phase; reactants and products apart; closed-shell steps only; from a machine-learned potential)

{"reactant": "C[C@H]1CN[C@H]1C1=NC1", "reactions_kj_mol": [{"product": "C[C@H]1CN2[C@H]1[C@]21CN1", "barrier": 312, "reaction_energy": 58, "error": 3}]}


{"reactant": "CC[C@H](CN)[C@@](C)(N)F", "reactions_kj_mol": [{"product": "CCC(CN)C(C)=N.F", "barrier": 164, "reaction_energy": 66, "error": 3, "type": "loss of hydrogen fluoride"}]}


{"reactant": "C#C[C@H](C)[C@H](C)C=O", "reactions_kj_mol": [{"product": "CC=C=CO/C=C/C", "barrier": 207, "reaction_energy": 72, "error": 1, "type": "[3,3] sigmatropic shift"}, {"product": "C=C=CC.C=CC=O", "barrier": 224, "reaction_energy": 92, "error": 1}, {"product": "CC1=C=COCC1C", "barrier": 297, "reaction_energy": 87, "error": 1}, {"product": "C#CC(C)/C(C)=C\\O", "barrier": 313, "reaction_energy": 35, "error": 1, "type": "[1,3] hydrogen shift"}, {"product": "CC1=COC=CC1C", "barrier": 343, "reaction_energy": -96, "error": 2}, {"product": "CC1=C=C[C@H](O)[C@H]1C", "barrier": 349, "reaction_energy": 159, "error": 8}]}


{"reactant": "C/C(F)=C(/C)S.Cc1n[nH]cc1Cl", "reactions_kj_mol": [{"product": "CC(=S)[C@](C)(F)[C@H]1NN=C(C)[C@@H]1Cl", "barrier": 129, "reaction_energy": -16, "error": 4, "type": "addition"}, {"product": "CC(=S)[C@](C)(F)[C@]1(C)NNC=C1Cl", "barrier": 132, "reaction_energy": 54, "error": 4, "type": "addition"}, {"product": "CC(=S)[C@](C)(F)[C@@]1(Cl)CNN=C1C", "barrier": 157, "reaction_energy": 4, "error": 4, "type": "addition"}, {"product": "C=C(S)[C@](C)(F)[C@@H]1NN=C(C)[C@H]1Cl", "barrier": 197, "reaction_energy": 3, "error": 4, "type": "addition"}, {"product": "C=C(S)[C@](C)(F)[C@]1(Cl)CNN=C1C", "barrier": 226, "reaction_energy": 21, "error": 4, "type": "addition"}, {"product": "C=C(F)[C@](C)(S)N1NC=C(Cl)[C@@H]1C", "barrier": 250, "reaction_energy": 95, "error": 4, "type": "addition"}, {"product": "C/C(F)=C(/C)S[C@]1(Cl)[CH-][NH+]=N[C@H]1C", "barrier": 259, "reaction_energy": 110, "error": 9, "type": "addition"}]}


{"reactant": "CSC1=C[C@H](C)[C@@H]1C", "reactions_kj_mol": [{"product": "C/C=C/C(=C\\C)SC", "barrier": 154, "reaction_energy": -28, "error": 2, "type": "ring opening"}, {"product": "C/C=C\\C(=C\\C)SC", "barrier": 154, "reaction_energy": -23, "error": 2, "type": "ring opening"}, {"product": "C=S.C[C@H]1C=C[C@H]1C", "barrier": 343, "reaction_energy": 139, "error": 9}]}


{"reactant": "C#CN[C@H]1C(=C=O)OC[C@@H]1O", "reactions_kj_mol": [{"product": "[O-]C1=C2OC[C@H](O)[C@H]2[NH+]=C=C1", "barrier": 98, "reaction_energy": 6, "error": 3, "type": "ring closure (ring of 6)"}]}